Hydrogen shift, calculated barrier and reaction energy (electronic energies, gas phase; closed-shell steps only; ±0.6 kcal/mol)

(barrier, reaction energy; kcal/mol)
CC(C)OC1(C)CCN1 → CC(C)OC1(C)[CH-]C[NH2+]1: 84, 63
CN1C=CC(=N)N(C)C1 → CN1C=[N+](C)C([NH-])=CC1: 74, 31
CC1(c2ccc(N)cc2)OCCO1 → CC1(C2=CCC(=N)C=C2)OCCO1: 81, 27
Fc1coc2c1SCO2 → FC1=COC2OC=[S+][C-]12: 66, 36
CC([O-])Cc1ccccc1 → CC(O)Cc1c[c-]ccc1: 69, 24
F[C@@](Cl)(Br)[C@H]1CCNC1 → FC(Cl)(Br)[C-]1CC[NH2+]C1: 68, 57
FC1=NCNN=C(Br)O1 → FC1=NC=[NH+][N-]C(Br)O1: 45, 6
CC1(C)CNC=C1OCF → CC1(C)C=[NH+][CH-]C1OCF: 61, 28
O=C1NNCC(=S)C1=O → O=C1[NH2+]NC=C([S-])C1=O: 65, 52
C=C1CCNC(C)[SiH2]1 → C=C1[CH-]C[NH2+]C(C)[SiH2]1: 65, 55
BrC1=NC=CNC1 → BrC1=NCC=[NH+][CH-]1: 44, 19